Lowest calculated barriers found (gas phase, electronic energies; products apart)

Reactions of C=CSCCC(=C)C
→ C=CC(=C)C.CC=S: activation energy 43.8 ± 0.6 kcal/mol, reaction energy +16.9 ± 0.6 kcal/mol
→ C=C1CCCSCC1: activation energy 45.7 ± 0.6 kcal/mol, reaction energy -17.3 ± 0.6 kcal/mol

Reactions of C=C1NN1C(C)=O
→ CC(=O)N1CC1=N: activation energy 26.1 ± 2.1 kcal/mol, reaction energy -26.6 ± 0.5 kcal/mol  ([1,3] shift of a group)
→ C=C=[NH+]/N=C(/C)[O-]: activation energy 36.2 ± 0.5 kcal/mol, reaction energy +2.2 ± 0.5 kcal/mol  (ring opening)
→ C=C=[NH+]/N=C(\C)[O-]: activation energy 44.5 ± 0.5 kcal/mol, reaction energy +19.9 ± 0.5 kcal/mol  (ring opening)
→ C=C1[N-][NH+]1C(C)=O: activation energy 47.7 ± 0.5 kcal/mol, reaction energy +15.0 ± 0.5 kcal/mol  ([1,2] hydrogen shift)
→ C=C=O.CC1=NN1: activation energy 63.8 ± 0.6 kcal/mol, reaction energy +27.4 ± 0.5 kcal/mol  (loss of ketene)